[1,3] hydrogen shift, calculated barrier and reaction energy (gas phase, electronic energies; closed-shell steps only)

barrier, reaction energy in kJ/mol
- O=C1CC(=O)N(F)C(=O)N1 → O=c1cc(O)n(F)c(=O)[nH]1: 272 ± 3, 46 ± 3
- O=C1CC(=O)N(c2cccs2)C(=O)N1 → O=C1CC(=O)N(c2cccs2)C(O)=N1: 201 ± 4, 75 ± 4
- CCCC(Cl)C=O → CCC/C(Cl)=C\O: 298 ± 2, 33 ± 2
- CC(=O)CC(C)(S)CN → C/C(O)=C/C(C)(S)CN: 298 ± 3, 55 ± 3
- O=C1CC(=O)N(S)C(=O)N1 → O=C1CC(=O)N(S)C(O)=N1: 206 ± 3, 80 ± 3
- N#CN1C(=O)CC(=O)NC1=O → N#CN1C(=O)CC(O)=NC1=O: 195 ± 3, 51 ± 3